N#CCCO with 5 partners: lowest computed barriers found (gas phase, no zero-point energy; relative to separate molecules; closed-shell steps only; machine-learned potential, ±2 kJ/mol)

formic acid: N=C(CCO)OC=O, barrier 98 kJ/mol, ΔE 4 kJ/mol
hydrogen bromide: N=C(Br)CCO, barrier 102 kJ/mol, ΔE -30 kJ/mol
furan: OCCC1=N[C@@H]2C=C[C@H]1O2, barrier 149 kJ/mol, ΔE 66 kJ/mol
hydrazine: N=C(CCO)NN, barrier 212 kJ/mol, ΔE -65 kJ/mol
ethanol: CCOC(=N)CCO, barrier 223 kJ/mol, ΔE -49 kJ/mol